Loss of methanol, calculated (gas phase, electronic energies; products apart; closed-shell steps only)

barrier, reaction energy in kcal/mol
CC(CO)CO>>C=CCO.CO  89 ± 1  30 ± 1
CC[C@@]1(OC)C[C@@H]1O>>C/C=C1\CC1O.CO  77 ± 1  29 ± 1
CCCC(CO)OC>>CC/C=C/CO.CO  72 ± 1  16 ± 1
COCCC(CO)N(C)C>>C=CC(CO)N(C)C.CO  69 ± 1  17 ± 1
COC(=O)CC(S)CO>>CO.O=C1CC(CO)S1  50 ± 1  23 ± 1
CCCC(CO)OC>>CCC/C=C/O.CO  71 ± 1  13 ± 1
COC1CC1(C)C>>CC1(C)C=C1.CO  83 ± 1  43 ± 1
COCC(CO)CC1CC1>>CO.COC/C=C/C1CC1  92 ± 2  28 ± 1
OCCCB(O)O>>C=CB(O)O.CO  88 ± 1  24 ± 1
C=C(C)CC(CO)OC>>C=C(C)C/C=C/O.CO  76 ± 1  15 ± 1
COC(=O)CC(C=O)CO>>CO.O=CC1COC(=O)C1  50 ± 1  13 ± 1
OCCCOC(F)(F)F>>C=COC(F)(F)F.CO  92 ± 2  28 ± 1
COC(=O)C(C)CO>>CC(=C=O)CO.CO  81 ± 1  44 ± 1
CCC(OC)/C(F)=C\N>>CC/C=C(/F)C=N.CO  45 ± 1  13 ± 1